Computed activation energies (electronic energies, gas phase; relative to separate molecules; closed-shell steps only)

reaction, barrier (kcal/mol)
CC(C)CC#CN=N>>CC(C)C=C=C=NN  62.5 ± 0.6
CC(C)CC#CN=N>>C#CCC(C)C.N#N  62.7 ± 0.7
CC(C)CC#CN=N>>CC1(C)CC1=C=NN  65.8 ± 0.6
OC1=NN1.SC1=CCC=N1>>O=C1NN1C1(S)CCC=N1  17.5 ± 0.7
CC(=C=N)N=O>>C/C(C#N)=N/O  11.5 ± 0.4
CC(=C=N)N=O>>C/C(C#N)=[NH+]\[O-]  38.6 ± 0.5
CC(=C=N)N=O>>CON=C=C=N  76.9 ± 0.4
CC(=C=N)N=O>>N=CC1=NOC1  77.2 ± 0.5
CC[C@@H](F)[C@@H](N)N=C=N>>CCC(F)C=N.N#CN  28.8 ± 0.6
CC[C@@H](F)[C@@H](N)N=C=N>>CC[C@@H](F)[C@@H]([NH3+])N=C=[N-]  35.5 ± 0.6
CC[C@@H](F)[C@@H](N)N=C=N>>C/C=C/C(N)N=C=N.F  61.9 ± 0.6
CC[C@@H](F)[C@@H](N)N=C=N>>C[C@@H]1C(N)=N[C@H](N)[C@@H]1F  78.9 ± 0.7
B1CCO1>>B=O.C=C  36.5 ± 0.3
B1CCO1>>BOC=C  61.2 ± 0.3
B1CCO1>>[BH-]1=CC[OH+]1  84.0 ± 0.3
O=C=C=C(S)Cl.SC1=C2CC2=CO1>>O=C=CC(=S)Cl.SC1=C2CC2=CO1  3.4 ± 0.9
O=C=C=C(S)Cl.SC1=C2CC2=CO1>>O=C=C1[C@@H]2O[C@@](S)(C3=C2C3)[C@@]1(S)Cl  10.0 ± 0.9
O=C=C=C(S)Cl.SC1=C2CC2=CO1>>O=C=C1[C@@]2(S)O[C@H](C3=C2C3)[C@]1(S)Cl  10.6 ± 0.9
O=C=C=C(S)Cl.SC1=C2CC2=CO1>>O=C=C(C(=S)Cl)[C@@]12CC1=CO[C@@H]2S  18.7 ± 0.9